Calculated start, saddle point and product (gas phase, electronic energies; from a machine-learned potential, ±3 kJ/mol)

N#Cc1ccc(CCF)cc1 → C=Cc1ccc(C#N)cc1.F (loss of hydrogen fluoride)

19
reactant, positions in Å
C 0.197 0.334 -1.989
C 0.683 -1.008 -2.494
F 1.928 -1.290 -1.950
C -0.043 0.340 -0.505
C -1.317 0.095 0.008
C -1.542 0.071 1.376
C -0.480 0.295 2.253
C -0.710 0.290 3.669
N -0.898 0.288 4.811
C 0.800 0.537 1.754
C 1.011 0.557 0.383
H -0.728 0.574 -2.517
H 0.933 1.092 -2.256
H 0.008 -1.811 -2.199
H 0.793 -1.002 -3.578
H -2.144 -0.071 -0.670
H -2.531 -0.113 1.770
H 1.618 0.707 2.438
H 2.004 0.738 -0.005

19
transition state, 256 kJ/mol above the reactant
C 0.036 0.030 -1.935
C 1.014 -0.828 -2.462
F 2.300 0.535 -2.644
C -0.211 0.102 -0.478
C -1.512 0.263 0.001
C -1.767 0.319 1.363
C -0.710 0.217 2.268
C -0.966 0.268 3.679
N -1.175 0.305 4.817
C 0.598 0.074 1.801
C 0.842 0.023 0.439
H -0.779 0.307 -2.590
H 1.086 0.771 -2.247
H 1.643 -1.427 -1.819
H 1.014 -1.076 -3.511
H -2.333 0.335 -0.699
H -2.776 0.435 1.730
H 1.414 0.015 2.507
H 1.861 -0.051 0.081

19
product, 30 kJ/mol relative to the reactant
C -0.107 -0.297 -1.958
C 0.918 -0.930 -2.545
F 2.378 1.741 -1.942
C -0.290 -0.123 -0.510
C -1.563 0.178 -0.021
C -1.789 0.328 1.338
C -0.727 0.190 2.230
C -0.947 0.348 3.639
N -1.126 0.478 4.775
C 0.557 -0.093 1.754
C 0.769 -0.243 0.395
H -0.896 0.106 -2.583
H 1.738 1.112 -2.170
H 1.711 -1.390 -1.971
H 0.968 -1.021 -3.619
H -2.387 0.288 -0.714
H -2.777 0.555 1.713
H 1.378 -0.179 2.450
H 1.772 -0.430 0.037

Changing bonds at start, saddle and product (Å; atoms numbered as listed): C1-H13 1.09, 1.32, 2.33; C2-F3 1.39, 1.88, 3.10; F3-H13 2.60, 1.30, 0.92